Easiest reactions found, calculated (gas phase, no zero-point energy)

CCC(=O)C1NO1

| product | barrier (kcal/mol) | reaction energy (kcal/mol) |
|---|---|---|
| CCC(=O)NC=O | 36.8 ± 2.1 | -73.8 ± 0.5 |
| CC/C(O)=C1/NO1 | 72.8 ± 0.5 | 24.1 ± 0.5 |